Calculated relative energies of isomers, kcal/mol (electronic energies, gas phase; best shapes found; from a machine-learned potential, ±0.6 kcal/mol)

| isomer | energy |
|---|---|
| N=CC1=C(CO)CC=C1 | 0 |
| N=CC1=C(CO)C=CC1 | 2 |
| N=CC1=CCC=C1CO | 3 |

---

| isomer | energy |
|---|---|
| CC#C/C=N/C=O | 0 |
| C#C/C(C)=N\C=O | 1 |
| CC1=C2[CH-][N+]12C=O | 97 |